Calculated reactions, lowest barriers found (gas phase, electronic energies; relative to separate molecules; products apart, ions in contact; closed-shell steps only; machine-learned potential)

product, reaction energy, barrier (kcal/mol)

# C/C=C(\C)C#N.CCPON
C/C=C(C)/C=N/P(CC)ON	-20.5 ± 0.8	58.0 ± 0.8  (addition)

---

# COC(=O)COP(=O)([O-])OC
COP(=O)(OC)OCC(=O)[O-]	7.6 ± 0.8	71.4 ± 0.8  ([1,6] shift of a group)
COC(=O)C=O.CO[PH](=O)[O-]	35.7 ± 0.8	73.6 ± 0.8
CO/C(O)=C\OP(=O)([O-])OC	27.9 ± 0.8	76.8 ± 0.8  ([1,3] hydrogen shift)
C=O.COP(=O)([O-])OC[C]O	88.1 ± 0.8	103.6 ± 0.9  (loss of formaldehyde)

---

# C[SiH2]C(=O)C(O)SCO
C=O.C[SiH2]C(=O)C(O)S	21.7 ± 0.6	52.4 ± 0.6  (loss of formaldehyde)
C[SiH2]C(=O)C=O.OCS	22.1 ± 0.6	59.9 ± 0.6
C[SiH3].O=CSCO.[C-]#[O+]	14.5 ± 0.6	64.0 ± 0.6
C/[SiH]=C(\O)C(O)SCO	31.4 ± 0.6	70.0 ± 0.6  ([1,3] hydrogen shift)
C[SiH2]C=O.O=CSCO	17.1 ± 0.6	99.7 ± 0.6

---

# CC(N=N)ON.S=CC1CN=N1
C[C@@H](/N=[NH+]/[C@H]([S-])[C@H]1CN=N1)ON	-5.9 ± 0.9	10.5 ± 0.8  (addition)

---

# C#COCCS.CC/C=C\Cl
C=C(OCCS)C(Cl)/C=C/C	-50.8 ± 0.8	35.1 ± 0.8  (addition)
C=C(OCCS)C(Cl)/C=C\C	-49.0 ± 0.8	38.4 ± 0.8  (addition)
C#COCCSC(CC)CCl	-21.4 ± 0.8	49.6 ± 0.8  (addition)

---

# CC(C)C(C=[OH+])CO
C[C+](C)C(C)C(O)O	6.3 ± 0.3	40.9 ± 0.3
CC(C)C1C=[O+]C1.O	21.4 ± 0.3	50.6 ± 0.3  (loss of water)